Loss of hydrogen cyanide: 6 computed examples (gas phase, electronic energies; products apart; closed-shell steps only; from a machine-learned potential)

(reaction energy, barrier; kJ/mol)
O=C1C=NOCC1(O)F → C#N.O=C1OCC1(O)F: -69 ± 3, 246 ± 3
N=CC1=CNCC1 → C#N.C1=CNCC1: 71 ± 2, 326 ± 9
N=CCC#CCO → C#N.CC#CCO: 29 ± 2, 435 ± 9
C=CC(P)(N=C)NN=C → C#N.C=NN/C(P)=C/C: -7 ± 3, 172 ± 3
CC(=N)C(C)C#CC=N → C#CC(C)C(C)=N.C#N: 45 ± 3, 385 ± 3
C=NC(=C=CC)CCN → C#N.CCC#CCCN: 5 ± 3, 189 ± 3